Isomers by computed energy, kcal/mol (electronic energies, gas phase; best shapes found; machine-learned potential, ±0.3 kcal/mol)

CC1=CCCC(=O)O1  0.0
CC1CC=CC(=O)O1  1.1
C=C1CCCC(=O)O1  4.5
CC1(O)CC=CC1=O  7.3
CC(=O)CCC=C=O  20.4
C=CC(=O)OC(=C)C  20.8
C/C(O)=C/CC=C=O  30.7
C=C(O)CCC=C=O  32.5
C[C@]12CC[C@H](O1)C2=O  33.0

C=C(Cl)C(=O)F  0.0
O=C/C(Cl)=C/F  18.1
O=C=C(Cl)CF  23.9
OC1=C(Cl)C1F  53.5